Computed activation energies (gas phase, no zero-point energy)

{"reactant": "C=CCC(=C)OCC", "reactions_kcal_mol": [{"product": "C=C.C=CCC(C)=O", "barrier": 49.8, "error": 0.3, "type": "loss of ethylene"}, {"product": "C=C1C[C@@H](C)[C@H](C)O1", "barrier": 90.4, "error": 0.3}]}

---

{"reactant": "CC(C)(N)C1=NC1", "reactions_kcal_mol": [{"product": "CC(C)(N)CC#N", "barrier": 52.0, "error": 2.1}, {"product": "CC(C)=N.[C]1CN1", "barrier": 60.1, "error": 0.5}, {"product": "C=C(C)C1=NC1.N", "barrier": 70.8, "error": 0.5, "type": "loss of ammonia"}, {"product": "C.C/C(N)=C1C=N\\1", "barrier": 83.4, "error": 2.1, "type": "loss of methane"}, {"product": "[CH2-][N+]#CC(C)(C)N", "barrier": 93.8, "error": 2.1, "type": "ring opening"}]}